Isomers by computed energy, kcal/mol (electronic energies, gas phase; best shapes found; from a machine-learned potential, ±0.6 kcal/mol)

CP(C)/C(F)=N/O < C/P=C(\F)N(C)O < CP(C)N(O)[C]F
0.0, 20.4, 29.6

N=C1CC(Br)S(=O)C1 < CS(=O)C(Br)CC#N < [CH2-][S+]1OC(=N)CC1Br < C[S+](O)[C-](Br)CC#N < [CH2-][S+](O)C(Br)CC#N < C[S+]([CH-]CC#N)OBr
0.0, 3.1, 24.9, 28.7, 33.2, 57.9